Isomers by computed energy, kcal/mol (electronic energies, gas phase; best shapes found; ±0.4 kcal/mol)

isomer,energy
C=CC(=O)COC(C)=O,0.0
C=C(C(C)=O)C(=O)CO,9.1
C=C1OCCC(=O)CO1,20.6
C=CC(=O)COC(=C)O,27.3
C=C=C1COC(C)(O)O1,32.2

isomer,energy
COC(C)(C)CC(C)=N,0.0
CCC(C)(OC)C(C)=N,0.8
COCC(C)(C)C(C)=N,2.3
C=C(N)C(C)(C)COC,6.7